Easiest calculated reactions found for BrCc1ccncc1, by partner (electronic energies, gas phase; reactants and products apart; ±0.8 kcal/mol)

barrier and reaction energy in kcal/mol
hydrogen cyanide → BrCC1=C[C@H]2N=C[C@@H]1C=N2   39.1   13.9
dimethylborane → CB(C)C(Br)c1ccncc1.[H][H]   34.2   -0.9
1,3-butadiene → C=C[C@@H]1C[C@H]2C=C(CBr)[C@@H]1C=N2   29.2   -4.9
formonitrile oxide → [O-][N+]1=C[C@@H]2C=N[C@H]1C=C2CBr   37.8   1.8
pyrrole → BrCC1=C[C@@H]2N=C[C@H]1[C@@H]1NC=C[C@@H]12   38.5   13.9